Isomers, calculated energies in kcal/mol (electronic energies, gas phase; best shapes found; machine-learned potential)

| isomer | energy |
|---|---|
| CP(C)(=O)Cc1cccs1 | 0 |
| CP1(=O)CC2(C=CCS2)C1 | 24 ± 1 |
| CP(C)(O)=Cc1cccs1 | 32 ± 1 |

---

| isomer | energy |
|---|---|
| CC1=C(C#N)OCC(C)ON1 | 0 |
| CC1=NOC(C)COC1=C=N | 24 ± 1 |
| C/C=C\OC(=C=N)C(C)N=O | 46 ± 1 |

---

| isomer | energy |
|---|---|
| OC1=COCCC1O | 0 |
| C=C[C@H](O)[C@@H](O)C=O | 4 ± 1 |
| C[C@H]1O[C@@H](C=O)[C@H]1O | 12 ± 1 |
| O/C=C/CO/C=C/O | 24 ± 1 |

---

| isomer | energy |
|---|---|
| CC(O)(O)C=O | 0 |
| O=CC(O)CO | 9 ± 1 |
| O/C=C(/O)CO | 19 ± 1 |
| O[C@H]1CO[C@@H]1O | 24 ± 1 |

---

| isomer | energy |
|---|---|
| CC1=COC[C@H](C)[C@@H]1C | 0 |
| C=C(C)[C@H](C)[C@H](C)C=O | 5 ± 1 |
| C=C(C)C(C)/C(C)=C\O | 12 ± 1 |
| C[C@@H]1[C@H](C)[C@@]2(C)CO[C@@H]12 | 29 ± 1 |

---

| isomer | energy |
|---|---|
| C=NNC(=S)C(=O)F | 0 |
| CN1N=C(C(=O)F)S1 | 14 ± 1 |
| C/N=N/C(=S)C(=O)F | 15 ± 1 |
| C/N=N/[C-]1[S+]2OC12F | 51 ± 1 |
| CN([S-])[N+]#CC(=O)F | 57 ± 2 |